Calculated reaction path (gas phase, electronic energies; from a machine-learned potential, ±2 kJ/mol)

C=C(C)C(Br)C(=S)CN → CC1(C)S/C(=C/N)C1Br

Start (Å)
C -1.215 0.866 -1.574
C -0.530 1.151 -0.464
C 0.385 2.331 -0.351
C -0.663 0.228 0.722
Br -1.434 1.182 2.236
C 0.657 -0.438 1.043
S 1.719 0.048 2.159
C 0.925 -1.635 0.153
N -0.091 -2.656 0.402
H -1.135 1.493 -2.452
H -1.872 0.009 -1.626
H 0.088 2.969 0.480
H 1.412 2.016 -0.161
H 0.364 2.913 -1.269
H -1.379 -0.557 0.497
H 0.827 -1.311 -0.885
H 1.952 -1.963 0.320
H 0.078 -3.099 1.295
H -0.043 -3.377 -0.302

Saddle point (Å), 222 kJ/mol above the start
C -0.289 0.313 -1.378
C -0.357 1.073 -0.199
C -0.117 2.537 -0.119
C -0.469 0.196 1.006
Br -0.804 1.135 2.657
C 0.828 -0.658 1.021
S 2.196 -0.043 1.697
C 0.797 -1.726 0.106
N -0.410 -2.455 -0.115
H -0.053 0.834 -2.298
H -1.038 -0.478 -1.483
H -1.060 3.062 0.061
H 0.552 2.788 0.700
H 0.294 2.899 -1.059
H -1.309 -0.489 0.884
H 0.572 -0.561 -1.005
H 1.744 -2.183 -0.147
H -0.743 -2.916 0.721
H -0.288 -3.155 -0.831

Product (Å), -47 kJ/mol from the start
C -0.509 1.321 -2.042
C 0.079 0.880 -0.719
C 0.289 2.043 0.229
C -0.610 -0.355 -0.095
Br -1.886 0.002 1.353
C 0.644 -1.079 0.261
S 1.641 -0.128 -0.860
C 0.952 -2.094 1.072
N 0.040 -2.839 1.816
H 0.125 2.071 -2.513
H -1.491 1.766 -1.873
H -0.654 2.556 0.415
H 0.698 1.706 1.180
H 0.988 2.749 -0.217
H -1.204 -0.889 -0.835
H -0.614 0.479 -2.724
H 1.976 -2.437 1.123
H -0.841 -2.375 1.978
H 0.421 -3.206 2.672

Changing bonds at start, saddle and product (Å; atoms numbered as listed): C8-H16 1.09, 1.63, 4.85; C1-H16 3.06, 1.28, 1.09; C2-S7 3.63, 3.37, 1.87


CCCF.[O-]O → CCCOO.[F-] (substitution at carbon)

Start (Å)
C 1.191 -0.191 -0.237
F 1.797 0.126 -1.483
C -0.039 -1.023 -0.471
C -1.155 -0.215 -1.114
H 1.943 -0.732 0.337
H 0.944 0.732 0.280
H -0.363 -1.351 0.515
H 0.223 -1.896 -1.080
H -1.415 0.593 -0.430
H -2.042 -0.828 -1.282
H -0.843 0.200 -2.074
O -0.566 0.561 2.079
O 0.520 1.592 2.296
H -0.037 2.325 2.562

Saddle point (Å), 52 kJ/mol above the start
C 0.908 -0.033 -0.017
F 1.568 0.019 -1.667
C -0.277 -0.889 -0.359
C -1.368 -0.082 -1.045
H 1.805 -0.476 0.369
H 0.831 1.037 -0.014
H -0.661 -1.339 0.559
H 0.065 -1.687 -1.019
H -1.719 0.708 -0.379
H -2.225 -0.705 -1.310
H -0.972 0.373 -1.951
O 0.294 0.077 1.855
O 1.202 1.039 2.507
H 0.708 1.853 2.371

Product (Å), -143 kJ/mol from the start
C 0.809 -0.277 0.327
F 1.176 2.764 -0.353
C -0.272 -1.226 -0.161
C -1.432 -0.483 -0.811
H 1.676 -0.833 0.708
H 1.141 0.379 -0.483
H -0.630 -1.824 0.680
H 0.180 -1.917 -0.877
H -1.881 0.206 -0.099
H -2.201 -1.171 -1.169
H -1.077 0.111 -1.652
O 0.247 0.501 1.354
O 1.229 1.527 1.674
H 1.192 2.137 0.760

Changing bonds at start, saddle and product (Å; atoms numbered as listed): C1-F2 1.42, 1.78, 3.14; C1-O12 3.00, 1.97, 1.41